Lowest calculated barriers found (electronic energies, gas phase; reactants and products apart; ±3 kJ/mol)

# Cl.N#Cc1ccc(CC(=O)O)cc1
* N#Cc1ccc(CC(=O)Cl)cc1.O, activation energy 128 kJ/mol, ΔE 38 kJ/mol
* N#CC1=C[C@@H](Cl)[C@H](CC(=O)O)C=C1, activation energy 229 kJ/mol, ΔE 68 kJ/mol

# Cl.O=C(O)Cc1ccco1
* OC(O)(Cl)Cc1ccco1, activation energy 102 kJ/mol, ΔE 14 kJ/mol
* O=C(O)C[C@@H]1C=C[C@@H](Cl)O1, activation energy 122 kJ/mol, ΔE -8 kJ/mol
* O=C(O)CC1(Cl)CC=CO1, activation energy 134 kJ/mol, ΔE -11 kJ/mol
* O=C(O)C[C@@H]1OC=C[C@H]1Cl, activation energy 146 kJ/mol, ΔE -4 kJ/mol
* O=C(O)CC1=CCC(Cl)O1, activation energy 150 kJ/mol, ΔE -14 kJ/mol

# C#N.O=CCC(=O)O
* N=COC(=O)CC=O, activation energy 98 kJ/mol, ΔE -7 kJ/mol
* N=CO/C=C/C(=O)O, activation energy 140 kJ/mol, ΔE -11 kJ/mol
* N=CO/C(O)=C\C=O, activation energy 166 kJ/mol, ΔE 56 kJ/mol

# C#N.CCCC(=O)O
* CCCC(=O)OC=N, activation energy 97 kJ/mol, ΔE -17 kJ/mol
* CC/C=C(/O)OC=N, activation energy 195 kJ/mol, ΔE 78 kJ/mol
* CCCC(=O)/N=C\O, activation energy 252 kJ/mol, ΔE -36 kJ/mol
* C=NOC(=O)CCC, activation energy 285 kJ/mol, ΔE 138 kJ/mol

# C#N.O=C(O)CC(F)(F)F
* N=COC(=O)CC(F)(F)F, activation energy 96 kJ/mol, ΔE -7 kJ/mol
* N=CO/C(O)=C\C(F)(F)F, activation energy 192 kJ/mol, ΔE 71 kJ/mol

# C#N.O=C(O)CCC(=O)O
* N=COC(=O)CCC(=O)O, activation energy 92 kJ/mol, ΔE -23 kJ/mol
* O=C1CCC(O)(O)O1.[C-]#[NH+], activation energy 163 kJ/mol, ΔE 106 kJ/mol
* N=CO/C(O)=C/CC(=O)O, activation energy 192 kJ/mol, ΔE 70 kJ/mol